Computed reactant, transition state and product (gas phase, electronic energies; machine-learned potential, ±0.7 kcal/mol)

CCS[C@@](O)(OC)[C@H](C)F → CCSC(=O)C(C)F.CO (loss of methanol)

Start (Å)
C -1.01 -3.37 0.58
C -0.82 -1.88 0.81
S -0.20 -1.16 -0.73
C 0.01 0.61 -0.29
O -0.83 0.87 0.80
O 1.33 0.96 -0.01
C 1.96 0.22 1.02
C -0.35 1.44 -1.53
C -0.13 2.93 -1.33
F -1.68 1.24 -1.83
H -0.07 -3.86 0.33
H -1.40 -3.84 1.48
H -1.71 -3.56 -0.23
H -1.76 -1.40 1.06
H -0.11 -1.70 1.62
H -0.74 1.81 1.00
H 2.94 0.67 1.16
H 1.39 0.27 1.94
H 2.08 -0.82 0.71
H 0.25 1.07 -2.36
H 0.91 3.13 -1.12
H -0.75 3.30 -0.52
H -0.43 3.45 -2.24

Saddle point (Å), 39 kcal/mol above the start
C -1.19 -3.31 0.76
C -0.98 -1.81 0.92
S -0.27 -1.17 -0.61
C -0.34 0.57 -0.29
O -1.00 1.00 0.74
O 1.16 1.16 0.47
C 2.24 0.31 0.82
C -0.32 1.38 -1.59
C -0.30 2.87 -1.36
F -1.48 1.05 -2.27
H -0.24 -3.84 0.64
H -1.68 -3.71 1.65
H -1.82 -3.53 -0.10
H -1.92 -1.29 1.08
H -0.31 -1.59 1.75
H 0.14 1.28 1.13
H 3.14 0.65 0.31
H 2.39 0.34 1.89
H 2.02 -0.72 0.51
H 0.52 1.05 -2.20
H 0.65 3.18 -0.92
H -1.11 3.15 -0.70
H -0.43 3.37 -2.32

Product (Å), -7 kcal/mol from the start
C -2.25 -3.40 0.78
C -1.47 -2.10 0.87
S -1.20 -1.47 -0.81
C -0.38 0.02 -0.39
O -0.15 0.36 0.75
O 1.96 2.29 0.70
C 3.13 1.57 1.06
C 0.02 0.89 -1.57
C -0.71 2.21 -1.55
F -0.26 0.22 -2.75
H -1.71 -4.15 0.22
H -2.44 -3.78 1.78
H -3.22 -3.24 0.29
H -2.01 -1.34 1.43
H -0.50 -2.24 1.34
H 1.21 1.72 0.90
H 3.98 2.20 0.81
H 3.16 1.35 2.12
H 3.22 0.64 0.50
H 1.10 1.04 -1.52
H -0.46 2.75 -0.64
H -1.78 2.04 -1.60
H -0.39 2.80 -2.41

Bond lengths, start to saddle to product (Å; atoms in order): C4–O6 1.40, 1.78, 3.44; O5–H16 0.96, 1.23, 1.92; O6–H16 2.46, 1.22, 0.96